Loss of methane: 12 computed examples (gas phase, electronic energies; products apart; closed-shell steps only; from a machine-learned potential)

barrier, reaction energy in eV
C[C@H]1C(C)(C)CN[Si@]1(C)O>>C.CC1[Si](=O)NCC1(C)C  2.67 ± 0.03  1.41 ± 0.03
CSC1=C(C)NNC1C>>C.CSc1cn[nH]c1C  3.33 ± 0.03  -0.68 ± 0.03
CC/N=C(\C)[SiH2]C>>C.C=NC(=C)[SiH2]C  3.44 ± 0.02  0.88 ± 0.02
CC(=O)P[C@H]1OC[C@@H]1C>>C.C[C@H]1CO[C@@H]1P=C=O  3.61 ± 0.03  0.55 ± 0.03
C=C(B(O)N=O)C(C)(O)CC>>C.C=C(B(O)N=O)C(=O)CC  3.61 ± 0.09  0.19 ± 0.09
C/C=C/C(C)(O)CN>>C.C/C=C/C(=O)CN  3.75 ± 0.02  0.27 ± 0.02
CC(NO)N(C)C>>C.CN(C)/C=N/O  3.76 ± 0.02  0.11 ± 0.02
C/[NH+]=C(/C)O[BH-](C)C>>C.CN[C]OB(C)C  3.76 ± 0.02  0.69 ± 0.02
C[C@H]1NC[C@@]1(Br)[C@H](C)N>>C.C[C@H]1NC[C@@]1(Br)C=N  3.81 ± 0.09  0.81 ± 0.03
C[O+](CCCO)[B-](F)(F)F>>C.OCC/C=[O+]\[B-](F)(F)F  3.86 ± 0.03  0.19 ± 0.03
C/[NH+]=C(/C)O[BH-](C)C>>C.C=[BH-]O/C(C)=[NH+]\C  3.88 ± 0.03  1.51 ± 0.02
CC(=N)C1(Cl)CN1C>>C.CN1CC1(Cl)C#N  4.57 ± 0.03  0.50 ± 0.02